Computed reactions, easiest found (gas phase, no zero-point energy; reactants and products apart; closed-shell steps only)

O=C=C=C1CCOC1
- O=C=C1[C@H]2CCO[C@@H]12: activation energy 49.8 ± 0.3 kcal/mol, ΔE 3.1 ± 0.3 kcal/mol
- [O-]C#CC1=CC[OH+]C1: activation energy 68.5 ± 0.3 kcal/mol, ΔE 56.0 ± 0.3 kcal/mol
- C=C1CC1=C=O.C=O: activation energy 77.5 ± 0.3 kcal/mol, ΔE 41.2 ± 0.3 kcal/mol
- CCC(=C=C=O)C=O: activation energy 88.0 ± 2.0 kcal/mol, ΔE -4.2 ± 0.3 kcal/mol

---

CO[C@@H]1CC=C[C@]1(Br)CF
- Br.COC1C=CC=C1CF: activation energy 39.3 ± 0.7 kcal/mol, ΔE 22.1 ± 0.7 kcal/mol
- C.O=C1CC=CC1(Br)CF: activation energy 88.6 ± 2.1 kcal/mol, ΔE -4.8 ± 0.7 kcal/mol

---

C/N=C1/CCOS1
- CNC1=CCOS1: activation energy 70.2 ± 0.5 kcal/mol, ΔE 9.8 ± 0.5 kcal/mol
- CSOCCC#N: activation energy 84.2 ± 2.1 kcal/mol, ΔE -1.2 ± 0.5 kcal/mol

---

C=CC(C=O)CCF
- C/C=C\C=O.C=CF: activation energy 59.7 ± 0.6 kcal/mol, ΔE 20.4 ± 0.6 kcal/mol
- FCCC1=CCOC1: activation energy 65.6 ± 2.1 kcal/mol, ΔE -0.1 ± 0.6 kcal/mol
- C=CC(C=C)C=O.F: activation energy 66.3 ± 0.6 kcal/mol, ΔE 13.4 ± 0.6 kcal/mol
- C#C.O/C=C/CCF: activation energy 72.2 ± 0.6 kcal/mol, ΔE 45.5 ± 0.6 kcal/mol

---

BN(C)CCl.C#CC(S)PO
- CN(B/C=C/C(S)PO)CCl: activation energy 19.6 ± 0.8 kcal/mol, ΔE -48.3 ± 0.8 kcal/mol

---

[C-]#[N+]/C(O)=C(N)/C(F)=C\F
- [C-]#[N+]C(=O)/C(N)=C(/F)CF: activation energy 30.4 ± 0.7 kcal/mol, ΔE -14.6 ± 0.7 kcal/mol
- C#[N+]/C([O-])=C(N)/C(F)=C\F: activation energy 67.0 ± 2.1 kcal/mol, ΔE 36.7 ± 2.1 kcal/mol